Calculated relative energies of isomers, kcal/mol (gas phase, no zero-point energy; best shapes found)

C[C@H]1C(S)=N[C@@]2(O)CCN12 < C/C=C(\S)N(O)C1=NCC1 < C/C=C(\[S-])N(O)C1=[NH+]CC1 < C=NC(=C)N(O)/C(S)=C/C
0.0, 56.2 ± 0.7, 57.4 ± 0.7, 59.9 ± 0.7

---

CC#CP1C=C1CC < CC#CPC#CCC < CCC#CP1C=C1C < C=C=C1P/C1=C\CC
0.0, 0.3 ± 0.6, 0.5 ± 0.6, 8.2 ± 0.6

---

N[C@H]1CS[C@@H](F)O1 < N=CCSC(O)F < C[C@H]1NO[C@H](F)S1 < FC1ONCCS1 < FCCNOC=S < C=CNOC(F)S < [O-][NH+]1CCSC1F
0.0, 13.8 ± 0.5, 36.6 ± 0.5, 42.6 ± 0.5, 52.4 ± 0.5, 58.0 ± 0.5, 62.2 ± 0.5

---

C=CC(OC(=O)CN(C)C)C(C)=O < C=C/C(=C/CO)OC(=O)CN(C)C < CN(C)CC(=O)OC/C=C/C1CO1 < C=C[C@H](OC(=O)CN(C)C)[C@H]1CO1
0.0, 12.2 ± 0.9, 27.5 ± 0.9, 28.0 ± 0.9

---

C=CC(CC#N)OC(=O)CC(F)F ≈ N#CC/C=C/COC(=O)CC(F)F < C=CC(CC#N)O/C(O)=C/C(F)F < C=CC(C=C=N)OC(=O)CC(F)F < C=C=NC/C=C\OC(=O)CC(F)F
0.0, 0.0, 25.7 ± 0.9, 25.9 ± 0.9, 31.6 ± 0.9

---

CC=C1CCOCC1 < C=C/C(=C/C)CCO < CC1CC=C1CCO
0.0, 8.8 ± 0.3, 17.8 ± 0.3

---

CC1SC(=S)[SiH2]C1=N < CCC1=NSC(=S)[SiH2]1 < C/C=C1/NSC(=S)[SiH2]1 < C/C=C1/NSC(S)=[SiH]1 < C/C=C(/NS)[SiH]=C=S
0.0, 3.4 ± 0.6, 13.5 ± 0.6, 40.9 ± 0.6, 53.7 ± 0.6

---

C=CC(Br)OC(=O)CCC(=O)O < O=C(O)CCC(=O)OC/C=C/Br < O=C(O)CCC1(O)CC=C(Br)O1 < C[C@H]1O/C(=C/CC(=O)O)O[C@H]1Br < C=CC(Br)OC1=CCC(O)(O)O1
0.0, 0.1 ± 0.8, 4.4 ± 0.8, 10.9 ± 0.8, 34.7 ± 0.8

---

CC(=O)OC/C=C/C(F)(F)F < C/C=C(\OC(C)=O)C(F)(F)F < C=CC(OC(C)=O)C(F)(F)F < CC1(O)CC=C(C(F)(F)F)O1 < C=C1O[C@H](C(F)(F)F)[C@H](C)O1 < C=C1OCCC(C(F)(F)F)O1 < C=CC(OC(=C)O)C(F)(F)F
0.0, 0.5 ± 0.8, 0.8 ± 0.8, 4.0 ± 0.8, 14.2 ± 0.8, 18.2 ± 0.8, 29.1 ± 0.8

---

C=C=C(/C=N/O)OCC < C=C1ON2CC12OCC < C=C=C(CN=O)OCC < C#CC1(OCC)CN1O
0.0, 11.5 ± 0.6, 15.1 ± 0.6, 24.3 ± 0.6